Ring opening: 12 computed examples (gas phase, no zero-point energy; closed-shell steps only; from a machine-learned potential)

barrier, reaction energy in kcal/mol
- C/C(O)=C/C[BH2-][O+]1CNC1(N)F → C/C(O)=C/C[BH2-]OC/[NH+]=C(/N)F: 18.8 ± 0.8, 3.0 ± 0.8
- CC1(F)NCS1 → C/C(F)=[NH+]/C[S-]: 36.3 ± 0.4, 24.7 ± 0.4
- CC1(C)C(F)=C(O)C1(Br)CN → CC(C)=C(F)/C(O)=C(\Br)CN: 43.8 ± 0.8, -2.3 ± 0.8
- C1ONSOO1 → O=[S+]NOC[O-]: 16.1 ± 0.4, -4.2 ± 2.1
- CN1CC(N)O1 → CN([O-])CC=[NH2+]: 45.3 ± 2.0, 30.8 ± 2.0
- OC1=CNC1Br → N=C/C(O)=C/Br: 28.0 ± 0.4, -26.1 ± 0.4
- CC1CSC(=O)S1 → CC(C[S-])[S+]=C=O: 70.8 ± 2.1, 69.9 ± 2.1
- CC1=C=CN1P(C)F → CC#C/C=N/P(C)F: 1.4 ± 2.1, -80.9 ± 2.1
- COC1=CC(NS)O1 → COC(=O)/C=C\NS: 12.8 ± 0.6, -43.5 ± 0.6
- NO[C@]1(C(=S)Cl)S[C@H]1Br → NOC(/[S+]=C\Br)=C(\[S-])Cl: 43.8 ± 2.1, 27.0 ± 0.7
- CC1=C2C(F)=CC2C1 → C=C(C)C1=CC=C1F: 26.9 ± 0.7, -7.1 ± 0.6
- BOC1=NC1O → BO[C]/N=C\O: 37.0 ± 0.4, 12.0 ± 0.4